Isomers, calculated energies in kcal/mol (gas phase, electronic energies; best shapes found; machine-learned potential, ±0.6 kcal/mol)

| isomer | energy |
|---|---|
| N#CCCC(S)C(=O)O | 0.0 |
| N[C@@]12CC[C@@H](S1)C(=O)O2 | 0.5 |
| N=C1CCC(S)C(=O)O1 | 6.3 |
| NC1=CCC(S)C(=O)O1 | 12.1 |
| NC(=O)CCC(S)=C=O | 15.0 |
| N=C1CC[C@@H]2S[C@]2(O)O1 | 25.7 |
| N=C(O)CCC(S)=C=O | 26.9 |
| N=C=CCC(S)C(=O)O | 27.4 |